Isomers by computed energy, eV (electronic energies, gas phase; best shapes found; ±0.03 eV)

isomer,energy
C=C1[SiH2]OC(CF)C1=O,0.00
C=C([SiH3])C(=O)C(=O)CF,1.63
O=C1C(=[SiH2])COC1CF,2.26

isomer,energy
C=NC(N)(CCl)C(C)=O,0.00
C=C1OCNC1(N)CCl,0.18
C=NC(N)(CCl)C(=C)O,0.45

isomer,energy
CCC1OC(=O)N=C1C,0.00
CCC1=NC(=O)OC1C,0.02
CCC(C)(C=O)N=C=O,0.45
CCC(=O)/N=C(\C)C=O,0.87

isomer,energy
C=CNN=S,0.00
C=CSN=N,0.09
C=CS1=NN1,2.37

isomer,energy
O=C1CC=CC=C1S,0.00
OC1=CC=CCC1=S,0.11
O=C1CC=CCC1=S,0.53
O=CC1C=CCC1=S,0.65
O=C1C=C[C@@H]2C[C@]12S,0.71
C=C/C=C\C(=S)C=O,1.25
OC12CC=CC=C1S2,1.57

isomer,energy
OB(O)C1C=COCC1,0.00
C=CC(CC=O)B(O)O,0.26
C=COC/C=C/B(O)O,0.85
C=COCCC1OB1O,2.19
C/C=[O+]\C=C/C=[B-](O)O,2.21